Calculated reaction path (gas phase, electronic energies; ±0.8 kcal/mol)

CC1=C(C)N(S)C(C)OC1=O → C[C@H]1OC(=O)[C@@H](C)[C@]2(C)SN12

Reactant (Å):
C -1.32 -2.04 0.35
C -0.76 -0.66 0.18
C 0.47 -0.30 0.60
C 1.41 -1.19 1.36
N 0.94 1.00 0.32
S 1.31 1.95 1.68
C 0.25 1.66 -0.77
C 0.66 1.10 -2.12
O -1.18 1.59 -0.61
C -1.68 0.35 -0.37
O -2.86 0.15 -0.53
H -1.47 -2.52 -0.62
H -2.30 -1.98 0.82
H -0.68 -2.67 0.95
H 2.38 -0.71 1.45
H 1.04 -1.41 2.36
H 1.54 -2.13 0.83
H 0.09 2.05 2.24
H 0.47 2.72 -0.71
H 1.72 1.29 -2.28
H 0.09 1.61 -2.90
H 0.47 0.04 -2.18

Transition state (Å), 52 kcal/mol above it:
C -1.44 -1.67 0.99
C -0.77 -0.40 0.55
C 0.63 -0.29 0.42
C 1.59 -1.26 1.02
N 1.06 0.99 0.15
S 0.94 1.70 1.75
C 0.34 1.68 -0.90
C 0.72 1.11 -2.25
O -1.09 1.62 -0.77
C -1.65 0.51 -0.26
O -2.83 0.32 -0.39
H -1.59 -2.34 0.14
H -2.42 -1.45 1.41
H -0.84 -2.19 1.74
H 2.58 -0.83 1.04
H 1.29 -1.54 2.03
H 1.59 -2.17 0.42
H -0.53 0.49 1.55
H 0.59 2.73 -0.82
H 1.79 1.22 -2.41
H 0.18 1.63 -3.04
H 0.47 0.05 -2.30

Product (Å), at 8 kcal/mol:
C -1.12 -1.57 0.27
C -0.83 -0.21 0.90
C 0.65 0.13 1.00
C 1.56 -0.97 1.47
N 1.22 1.00 0.02
S 1.01 1.79 1.62
C 0.35 1.51 -1.02
C 0.49 0.63 -2.25
O -1.03 1.67 -0.69
C -1.64 0.86 0.20
O -2.82 0.98 0.39
H -0.69 -1.67 -0.72
H -2.20 -1.70 0.20
H -0.73 -2.37 0.89
H 2.57 -0.58 1.57
H 1.23 -1.35 2.44
H 1.56 -1.79 0.76
H -1.23 -0.23 1.92
H 0.68 2.52 -1.25
H 1.53 0.62 -2.58
H -0.14 1.02 -3.05
H 0.19 -0.39 -2.04

Bond lengths, start to saddle to product (Å; atoms in order): S6-H18 1.35, 1.91, 3.03; C2-H18 3.50, 1.36, 1.09; C3-S6 2.63, 2.41, 1.81